Easiest computed reactions found for [SiH3]C1C=CCC1, by partner (gas phase, electronic energies; reactants and products apart; closed-shell steps only; from a machine-learned potential, ±2 kJ/mol)

N,N-dimethylvinylamine: C[C@@H]([C@H]1C=C([SiH3])CC1)N(C)C, barrier 144 kJ/mol, ΔE -94 kJ/mol
1,3-butadiene: [SiH3][C@@H]1CC[C@H]2CC=CC[C@H]21, barrier 107 kJ/mol, ΔE -171 kJ/mol
hydrazine: NN[C@@H]1CCC[C@@H]1[SiH3], barrier 226 kJ/mol, ΔE -83 kJ/mol
phosphine: [SiH3][C@@H]1CC[C@@H](P)C1, barrier 192 kJ/mol, ΔE -89 kJ/mol
methylamine: CN[SiH2]C1C=CCC1.[H][H], barrier 156 kJ/mol, ΔE -31 kJ/mol
silane: [SiH3][C@@H]1CC[C@@H]([SiH3])C1, barrier 216 kJ/mol, ΔE -103 kJ/mol
ethanol: C1=CCCC1.CCO[SiH3], barrier 179 kJ/mol, ΔE -95 kJ/mol
methylborane: CB[C@@H]1CC[C@H]([SiH3])C1, barrier -28 kJ/mol, ΔE -128 kJ/mol
methanethiol: CS[C@@H]1CCC[C@H]1[SiH3], barrier 175 kJ/mol, ΔE -91 kJ/mol
acetic acid: CC(=O)O[C@@H]1CCC[C@H]1[SiH3], barrier 131 kJ/mol, ΔE -60 kJ/mol